Addition, calculated barrier and reaction energy (gas phase, no zero-point energy; relative to separate molecules; closed-shell steps only)

barrier, reaction energy in kcal/mol
- C1=CC12CC2.C1=CNCC1 → C1=NCC[C@H]1[C@H]1CC12CC2: 18.2 ± 0.7, -59.5 ± 0.7
- C=C(O)COC.CC(N)(O)C#N → COCC(=O)CC(=N)C(C)(N)O: 21.7 ± 0.8, -22.2 ± 0.8
- C1=NC12CS2.N/C(F)=C(/N)S → N=C(F)[C@](N)(S)N1C[C@]12CS2: 25.9 ± 0.8, -36.5 ± 0.8
- CNOC1=CC1.[PH2]#[N+]/C=C/[S-] → CNOC1=C[C@H]1[C@H](S)/C=N\P: 7.1 ± 0.8, -23.3 ± 0.8
- F/C=C1\OC1=S.S=C(S)C1CC1 → F[C@H](SC(S)=C1CC1)[C@@H]1OC1=S: 37.1 ± 0.8, -18.5 ± 0.8
- CC1=C(N)SC1.N=NC(N)N → C=C1CSC1(N)NNC(N)N: 36.3 ± 0.8, -15.3 ± 0.8
- ClC1=CCCC1.FC1CC(=S)O1 → F[C@H]1C=C(S[C@@H]2CCC[C@H]2Cl)O1: 37.8 ± 0.8, -1.0 ± 0.9
- O=C=C(O)NO.S[C@H]1CN[C@H]1Br → O=[C-]C(O)(NO)[NH+]1CC(S)C1Br: 26.3 ± 0.9, 19.9 ± 0.9
- C=CCC(=O)Cl.N/C(=C/P)CF → N=C(CF)C(P)CCCC(=O)Cl: 31.4 ± 0.8, -25.5 ± 0.8
- C/C=C1/CB1C.CC1=C(N)OC1 → CB1C[C@H]1[C@@H](C)NC1=C(C)CO1: 39.4 ± 0.9, -23.6 ± 0.8
- CC(=O)N(N)P.CC(C)([SiH3])S → C[C@]([SiH3])(S)C[C@](C)(O)N(N)P: 77.3 ± 0.8, 7.9 ± 0.8
- CC(O)CPO.O=C=C1CNO1 → C[C@H](O)[C@@H](PO)[C@]1(C=O)CNO1: 39.3 ± 2.2, -43.6 ± 0.8
- C#COC(C)P.C=C(CF)SN → CC(P)O/C=C/C/C(=C/F)SN: 35.5 ± 0.8, -46.1 ± 0.9
- C1C[SiH2]CN1.CNC=C(C)C → CNCC(C)(C)[SiH]1CCNC1: 45.3 ± 0.8, -24.2 ± 0.8
- CCNC(=O)F.F[C@H]1C[C@@]12NO2 → CCN[C@@](O)(F)N1O[C@]12C[C@@H]2F: 46.9 ± 0.8, 4.8 ± 0.8
- C=CC1C=C1N.OCC(Br)P12=NC1O2 → NC1=CC1CCOCC(Br)P12=NC1O2: 58.5 ± 1.0, -14.3 ± 1.0
- CNC(=S)C=O.Cl[C@H]1CO[C@H]1Br → CN/C(=C\O)S[C@@]1(Br)OC[C@@H]1Cl: 77.2 ± 0.8, 2.3 ± 0.8
- C=C(C)C(=C)F.CC(Cl)=C=N → C=C(C)[C@H](F)C[C@](C)(Cl)C#N: 26.7 ± 0.8, -46.1 ± 0.8